Easiest reactions found, calculated (gas phase, no zero-point energy; products apart, ions in contact; ±0.5 kcal/mol)

reaction, barrier, reaction energy (kcal/mol)
CC(=O)/[NH+]=C\F>>C#[NH+].CC(=O)F  31  4
N/C(=C/S)OC=O>>N=C=CS.O=CO  36  20
N/C(=C/S)OC=O>>NC1=CSC(O)O1  37  0
N/C(=C/S)OC=O>>NC(=O)C(S)C=O  37  -16
N/C(=C/S)OC=O>>NC=O.O=C=CS  38  10
N/C(=C/S)OC=O>>C=O.NC(=O)C=S  50  13
N/C(=C/S)OC=O>>OC1N/C(=C/S)O1  61  18
CBCC(=N)[SiH3]>>C=C([SiH3])NBC  13  -32
CBCC(=N)[SiH3]>>C[BH-]1CC(=[NH2+])[SiH2]1  53  8
CBCC(=N)[SiH3]>>CB[SiH2]C(C)=N  58  7
C=CC(N)(P)NC>>C=CC(N)=P.CN  42  7
C=CC(N)(P)NC>>C=CC(=N)P.CN  52  11
C=CC(N)(P)NC>>C/C=C(\N)P.C=N  53  11
C=CC(N)(P)NC>>CN[C@]1(N)P[C@H]1C  56  -8
C=CC(N)(P)NC>>C=C/C(P)=N\C.N  59  11
C=CC(N)(P)NC>>CN[C@]1(P)N[C@H]1C  79  7